Loss of hydrogen fluoride: 21 computed examples (electronic energies, gas phase; products apart; closed-shell steps only; from a machine-learned potential, ±0.6 kcal/mol)

(reaction energy; kcal/mol)
O=C(F)C1=C(O)CC1>>F.O=C=C1CCC1=O  +21.0
CN1CNC(C)(F)O1>>CC1=NCN(C)O1.F  +5.8
CC(O)C(N)=C=C(F)Cl>>CC(O)C(=N)C#CCl.F  +11.7
CN1CNC(C)(F)O1>>C=C1NCN(C)O1.F  +22.8
CC[C@@](O)(/C=N/S)[C@@H](N)F>>CCC(O)(C=N)/C=N/S.F  +16.3
N[C@@H](F)O[C@]12C[C@H]1OC2=S>>F.N=CO[C@]12C[C@H]1OC2=S  +12.2
CN(CN)[C@@H](F)[C@H](F)S>>CN(CN)C(F)C=S.F  +12.7
C[C@@](O)(F)[C@H]1NO1>>CC(=O)C1NO1.F  +12.2
CBC(C)=C=C(F)S>>CBC(C)=C=C=S.F  +6.4
CSC1(F)CCCSC1>>CSC1=CSCCC1.F  +11.8
CC[C@@](C)(F)OC[C@](C)(N)Cl>>C=C(CC)OCC(C)(N)Cl.F  +18.8
CC(C)C(C)(F)CCl>>C/C(=C/Cl)C(C)C.F  +15.6
CC(C)C(C)(F)CCl>>C=C(CCl)C(C)C.F  +17.2
NC/C(S)=C/F>>F.NCC1=CS1  +39.9
C[C@@]1(F)CN[C@@H](O)O[C@H]1Cl>>C=C1CN[C@@H](O)O[C@H]1Cl.F  +21.3
C[C@@](O)(F)[C@H]1NO1>>C/C(O)=C1\NO1.F  +35.0
CC(Cl)CCP(C)F>>C/P=C\CC(C)Cl.F  +41.0
FC1=C(Br)OCCCN1>>BrC1=C=NCCCO1.F  +38.2
C=C(C)C(F)(/C=N/C)C(=C)O>>C=C(C)C(=C=NC)C(=C)O.F  +13.1
C[C@@]1(F)CN[C@@H](O)O[C@H]1Cl>>CC1=C(Cl)OC(O)NC1.F  +15.2
F[C@@H]1[C@]2(F)CCCO[C@]12F>>F.FC1=C2CCCOC12F  +32.0